Calculated barriers (gas phase, electronic energies; closed-shell steps only; machine-learned potential, ±3 kJ/mol)

product, barrier (kJ/mol)

From C/C=C1/CSC(C)C=N1
CCC1=NC=C(C)SC1	236  ([1,5] hydrogen shift)
C=S.CC=C=N/C=C/C	257  (retro-[4+2] cycloaddition)
C=C(CC)/N=C\C(C)=S	260
C[C@H]1C2=N[C@@H]1[C@H](C)SC2	261  (ring closure (ring of 4))
C[C@H]1C2=NC[C@@H](C)S[C@H]21	268